Calculated reaction energies (gas phase, electronic energies; reactants and products apart; closed-shell steps only; ±3 kJ/mol)

Reactant: FC1=CCCNN1
Product: C=CC(=N)F.C=N
Reaction energy: +14 kJ/mol

Reactant: FC1=CCCNN1
Product: C1=CCCNN=1.F
Reaction energy: +188 kJ/mol


Reactant: C#CN(O)C(F)(C=C)CN
Product: NC/C(F)=C/CC=C=NO
Reaction energy: -86 kJ/mol

Reactant: C#CN(O)C(F)(C=C)CN
Product: C=C=[N+]([O-])C(F)(C=C)CN
Reaction energy: +1 kJ/mol

Reactant: C#CN(O)C(F)(C=C)CN
Product: C#CN=O.C/C=C(/F)CN
Reaction energy: +121 kJ/mol

Reactant: C#CN(O)C(F)(C=C)CN
Product: C=CC1(F)CNC[C]N1O
Reaction energy: -35 kJ/mol

Reactant: C#CN(O)C(F)(C=C)CN
Product: C=C1C[C]N(O)C1(F)CN
Reaction energy: -69 kJ/mol


Reactant: C=C[C@]1(C)C[C@H]1F
Product: C/C=C(C)\C=C\F
Reaction energy: -52 kJ/mol


Reactant: C[C@@H](CCNN)O[C@H](C)N
Product: CC(O)CCNN.CC=N
Reaction energy: +59 kJ/mol

Reactant: C[C@@H](CCNN)O[C@H](C)N
Product: C=CN.CC(O)CCNN
Reaction energy: +71 kJ/mol

Reactant: C[C@@H](CCNN)O[C@H](C)N
Product: C/C=C/CNN.CC(N)O
Reaction energy: +67 kJ/mol

Reactant: C[C@@H](CCNN)O[C@H](C)N
Product: C.CC(CCNN)OC=N
Reaction energy: +27 kJ/mol


Reactant: C[C@H]([SiH3])[C@@H](CN)CON
Product: C=N.CC([SiH3])CCON
Reaction energy: +84 kJ/mol


Reactant: CC(N)C/C(Cl)=C\SS
Product: CC(N)CC1(Cl)CS1=S
Reaction energy: +64 kJ/mol

Reactant: CC(N)C/C(Cl)=C\SS
Product: C.N=CC/C(Cl)=C\SS
Reaction energy: +79 kJ/mol

Reactant: CC(N)C/C(Cl)=C\SS
Product: C/C(Cl)=C\SS.CC=N
Reaction energy: +77 kJ/mol


Reactant: C=CC(=O)CO.SCNOCS
Product: CC(SCONCS)C(=O)CO
Reaction energy: -87 kJ/mol


Reactant: CC[SiH](CC)C(C)OC=O
Product: C=C[SiH](CC)CC.O=CO
Reaction energy: +58 kJ/mol

Reactant: CC[SiH](CC)C(C)OC=O
Product: CC[Si]1(CC)OCOC1C
Reaction energy: -88 kJ/mol

Reactant: CC[SiH](CC)C(C)OC=O
Product: CC[SiH](CC)C(C)O.[C-]#[O+]
Reaction energy: +61 kJ/mol

Reactant: CC[SiH](CC)C(C)OC=O
Product: CC=[Si](CC)CC.O=CO
Reaction energy: +139 kJ/mol

Reactant: CC[SiH](CC)C(C)OC=O
Product: CC[Si@H]1[C@H](C)O[C@@H](O)[C@H]1C
Reaction energy: +25 kJ/mol

Reactant: CC[SiH](CC)C(C)OC=O
Product: CC=O.CC[SiH](C=O)CC
Reaction energy: +130 kJ/mol